Calculated start, saddle point and product (electronic energies, gas phase; ±0.6 kcal/mol)

CCOCC(N)N → CCOCC=N.N (loss of ammonia)

Start (Å)
C -0.34 -2.84 0.91
C -0.32 -1.85 -0.22
O -0.26 -0.55 0.33
C -0.23 0.45 -0.66
C -0.14 1.80 0.02
N -0.10 2.82 -1.00
N 0.97 1.91 0.96
H -1.22 -2.69 1.54
H -0.37 -3.86 0.52
H 0.55 -2.74 1.53
H 0.55 -2.01 -0.87
H -1.22 -1.94 -0.84
H 0.64 0.31 -1.31
H -1.13 0.41 -1.28
H -1.05 1.95 0.61
H -0.04 3.73 -0.57
H 0.74 2.71 -1.57
H 0.89 1.17 1.65
H 1.84 1.75 0.47

Saddle point (Å), 57.2 kcal/mol above the start
C 0.03 -2.86 0.74
C -0.10 -1.84 -0.35
O -0.17 -0.55 0.24
C -0.32 0.47 -0.73
C -0.50 1.79 -0.02
N -0.40 2.98 -0.79
N 0.72 2.04 0.93
H -0.83 -2.81 1.41
H 0.08 -3.87 0.32
H 0.93 -2.69 1.33
H 0.77 -1.89 -1.03
H -1.00 -2.01 -0.95
H 0.56 0.52 -1.38
H -1.20 0.29 -1.35
H -1.36 1.74 0.64
H 0.74 2.99 0.24
H -0.13 2.76 -1.75
H 0.50 2.13 1.91
H 1.47 1.37 0.80

Product (Å), 12.7 kcal/mol from the start
C -0.16 -2.29 1.08
C -0.06 -1.46 -0.18
O -0.69 -0.22 0.07
C -0.59 0.65 -1.04
C -1.17 1.98 -0.66
N -1.82 2.77 -1.41
N 2.03 1.03 0.93
H -1.20 -2.45 1.35
H 0.31 -3.26 0.92
H 0.34 -1.80 1.91
H 0.99 -1.28 -0.45
H -0.55 -1.96 -1.02
H 0.47 0.78 -1.31
H -1.12 0.24 -1.91
H -0.98 2.28 0.37
H 2.08 1.99 1.24
H -1.94 2.36 -2.33
H 1.12 0.68 1.19
H 2.71 0.52 1.47

Changing bonds at start, saddle and product (Å; atoms numbered as listed): C5–N7 1.46, 1.56, 3.69; N6–H16 1.01, 1.54, 4.78; N7–H16 2.58, 1.17, 1.01


CN(C)C12[BH2-][S+]1C=NC2 → C[N+]1(C)C=NCC12[BH2-]S2 ([1,3] shift of a group)

Start (Å)
B 0.97 -1.39 0.41
C -0.11 -0.30 0.14
N 0.13 1.07 -0.26
C 1.39 1.61 0.21
C 0.08 1.16 -1.71
C -1.52 -0.77 -0.24
N -2.13 -1.60 0.79
C -1.53 -1.54 1.89
S -0.05 -0.55 2.03
H 2.12 -1.08 0.53
H 0.66 -2.54 0.33
H 2.26 1.09 -0.21
H 1.44 2.66 -0.06
H 1.44 1.54 1.30
H -0.89 0.83 -2.09
H 0.22 2.20 -1.99
H 0.87 0.56 -2.19
H -1.49 -1.34 -1.17
H -2.17 0.10 -0.39
H -1.87 -2.06 2.78

Saddle point (Å), 48.7 kcal/mol above the start
B 1.52 -1.54 -0.22
C 0.17 -0.82 0.00
N 0.01 0.64 0.09
C 1.11 1.39 0.68
C -0.44 1.25 -1.16
C -1.17 -1.39 -0.46
N -2.17 -0.74 0.42
C -1.63 -0.08 1.29
S 0.35 -1.37 1.74
H 2.54 -0.92 -0.19
H 1.52 -2.70 -0.48
H 1.96 1.44 -0.01
H 0.76 2.40 0.90
H 1.42 0.91 1.60
H -1.46 0.96 -1.37
H -0.40 2.33 -1.06
H 0.20 0.95 -1.99
H -1.20 -2.46 -0.30
H -1.41 -1.17 -1.50
H -1.91 0.56 2.11

Product (Å), 3.4 kcal/mol from the start
B 1.46 -1.48 -0.60
C 0.11 -0.99 0.04
N -0.13 0.52 0.23
C 0.78 1.19 1.18
C -0.07 1.20 -1.10
C -1.31 -1.48 -0.18
N -2.20 -0.51 0.47
C -1.54 0.54 0.70
S 1.07 -1.80 1.31
H 2.30 -0.64 -0.78
H 1.44 -2.44 -1.30
H 1.80 1.00 0.85
H 0.56 2.26 1.16
H 0.64 0.77 2.17
H -0.68 0.64 -1.79
H -0.43 2.22 -1.00
H 0.97 1.18 -1.42
H -1.46 -2.47 0.24
H -1.60 -1.51 -1.24
H -1.90 1.45 1.16

Changing bonds at start, saddle and product (Å; atoms numbered as listed): C8–S9 1.78, 2.41, 3.56; N3–C8 3.76, 2.15, 1.48